Loss of carbon monoxide, calculated reaction energy (electronic energies, gas phase; products apart; closed-shell steps only)

(reaction energy; kcal/mol)
O=C1[C@@H]2NO[C@@]1(O)NO2 | N=C(O)ONC=O.[C-]#[O+] | -58.1 ± 0.7
O=C1[C@@H]2NO[C@@]1(O)NO2 | N=CONC(=O)O.[C-]#[O+] | -67.0 ± 0.7
C/C(=C\Br)C(=C=O)C(N)N | CC(=C=C(N)N)CBr.[C-]#[O+] | +8.5 ± 0.7
CNC(C)COC=O | CNC(C)CO.[C-]#[O+] | +11.0 ± 0.6
N/C(C=O)=C/S | N/C=C/S.[C-]#[O+] | +4.7 ± 0.4
CCC1(CCl)COC1=O | CCC1(CCl)CO1.[C-]#[O+] | +26.5 ± 0.6
CCC(=O)[C@@H](C)[C@@H](C)CC | CC[C@@H](C)[C@@H](C)CC.[C-]#[O+] | +8.0 ± 0.4
C=CCCCOC(C)=O | C=CCCCOC.[C-]#[O+] | +29.1 ± 0.4
CC(=O)OCCc1cccs1 | COCCc1cccs1.[C-]#[O+] | +29.2 ± 0.8
CC(=O)OCCc1ccco1 | COCCc1ccco1.[C-]#[O+] | +30.6 ± 0.5
CCOC(C)=O | CCOC.[C-]#[O+] | +29.4 ± 0.2
CCCCOC(C)=O | CCCCOC.[C-]#[O+] | +29.6 ± 0.3